Computed reactions and their energies (gas phase, no zero-point energy; products apart; ±0.6 kcal/mol)

**COP1NC(=S)CS1**
→ COP1N=C(S)CS1: ΔE = 9.4 kcal/mol
→ CO.S=C1CSP=N1: ΔE = 41.9 kcal/mol
→ CO/P=N\C(=S)CS: ΔE = 33.6 kcal/mol
→ C=O.S=C1CSPN1: ΔE = 38.0 kcal/mol
→ COP1[NH2+]C([S-])=CS1: ΔE = 37.7 kcal/mol

---

**N/C(=C\C=O)[NH2+][BH2-]NC(=O)O**
→ N=C(/C=C\O)[NH2+][BH2-]NC(=O)O: ΔE = 3.6 kcal/mol
→ NC1(/C=C\O)[NH2+][BH2-]N1C(=O)O: ΔE = 23.6 kcal/mol

---

**CC(=S)P1CCS1**
→ CC1=PCCSS1: ΔE = -0.7 kcal/mol
→ CC(=S)P1(=S)CC1: ΔE = 6.3 kcal/mol
→ C/C(S)=P/CC=S: ΔE = 17.7 kcal/mol
→ C=C(S)P1CCS1: ΔE = 6.1 kcal/mol

---

**C=N/C(=C\Br)C(C)CC**
→ CC[C@H](C)C1=NC[C@@H]1Br: ΔE = -1.9 kcal/mol
→ C=C.C=N/C(=C/C)CBr: ΔE = 24.1 kcal/mol
→ C=CCC.CN=C=CBr: ΔE = 35.2 kcal/mol
→ C/C=C\C.CN=C=CBr: ΔE = 33.8 kcal/mol
→ CC[C@]1(C)/C(=N\C)[C@@H]1Br: ΔE = 16.8 kcal/mol
→ C=N[C@]1(CBr)C[C@H]1CC: ΔE = 5.7 kcal/mol

---

**C[C@]12NC[C@H](C[C@H]1CO)S2**
→ CC1=NC[C@@H](S)C[C@H]1CO: ΔE = 5.5 kcal/mol

---

**C[C@H]1N[C@]1(C)C#CN**
→ CC(=C=C=N)C(C)N: ΔE = -10.2 kcal/mol
→ CC(=N)C(C)=C=CN: ΔE = -22.8 kcal/mol
→ C=CC(C)(N)C#CN: ΔE = -6.1 kcal/mol
→ C[C@H]1N2[C@@H]([C]N)[C@@]12C: ΔE = 28.6 kcal/mol
→ C[C@H]1N[C@]1(C)C=C=N: ΔE = -11.5 kcal/mol
→ C[C@H]1N2/C(=C/N)[C@@]12C: ΔE = 7.8 kcal/mol

---

**O=C/C(=C\CF)CCCl**
→ O/C=C(\C=C\F)CCCl: ΔE = 5.7 kcal/mol
→ C=C/C(C=O)=C/CF.Cl: ΔE = 17.1 kcal/mol
→ C=CC(=C=O)CCCl.F: ΔE = 9.8 kcal/mol

---

**C#CC(CC)C(N)(O)O**
→ C#CC(CC)C(N)=O.O: ΔE = -5.2 kcal/mol
→ C#CC(CC)C(=O)O.N: ΔE = -1.4 kcal/mol
→ C#CC(CC)C(=N)O.O: ΔE = 7.0 kcal/mol

---

**C=CC(N)C(=C)C(=C)O**
→ C=CC(N)C1=C(O)CC1: ΔE = 6.6 kcal/mol
→ C=C1C(=O)C[C@H](C)[C@H]1N: ΔE = -27.8 kcal/mol
→ C=C1O[C@H](C)[C@@H](N)C1=C: ΔE = -11.7 kcal/mol
→ C=C=C(C)O.C=CC=N: ΔE = 34.3 kcal/mol
→ C=C(O)[C@]1(C)C=C[C@@H]1N: ΔE = 6.6 kcal/mol
→ C=C=O.C=CC(N)C=C: ΔE = 22.6 kcal/mol

---

**OCC1=CNCO1**
→ C=[NH+]/C=C(\[O-])CO: ΔE = 5.4 kcal/mol
→ OCC1[CH-][NH+]=CO1: ΔE = 34.3 kcal/mol

---

**C=NCC1=CC1=O**
→ C=N/C=C\C=C=O: ΔE = -29.2 kcal/mol
→ C#N.C=C1CC1=O: ΔE = 10.0 kcal/mol
→ C=[NH+]/C=C1C=C\1[O-]: ΔE = 14.9 kcal/mol
→ C1=C2OCN3CC123: ΔE = 62.5 kcal/mol
→ OC1=CC12C=NC2: ΔE = 20.9 kcal/mol
→ C=N/C=C1C=C\1O: ΔE = 16.9 kcal/mol

---

**CC(=C=O)C1(S)O[SiH2]1**
→ CC1=C(S)[SiH2]OC1=O: ΔE = -64.1 kcal/mol
→ CC#CO[SiH2]C(=O)S: ΔE = -3.4 kcal/mol
→ CC(=C=O)C1=[SiH]O1.S: ΔE = 29.3 kcal/mol